Calculated reaction path (electronic energies, gas phase; ±0.6 kcal/mol)

CNCCN(C)C=N → CN1CCN(C)C1N

Reactant (Å):
C 0.179 0.668 -2.749
N 0.022 -0.132 -1.544
C 1.201 -0.080 -0.700
C 0.990 -0.899 0.565
N -0.121 -0.432 1.366
C -0.040 0.896 1.932
C -1.350 -1.002 1.228
N -2.420 -0.429 1.637
H 0.973 0.240 -3.361
H 0.438 1.715 -2.547
H -0.740 0.642 -3.328
H -0.775 0.208 -1.020
H 1.486 0.949 -0.433
H 2.040 -0.506 -1.255
H 1.898 -0.870 1.172
H 0.797 -1.936 0.292
H -0.733 0.967 2.764
H -0.305 1.673 1.210
H 0.978 1.067 2.279
H -1.313 -1.984 0.756
H -3.212 -1.045 1.488

Transition state (Å), 52.8 kcal/mol above it:
C -0.462 -0.262 -2.301
N -0.182 0.227 -0.952
C 1.241 0.369 -0.601
C 1.387 -0.626 0.567
N 0.111 -0.582 1.261
C 0.015 0.571 2.149
C -0.874 -0.594 0.173
N -2.012 0.223 0.211
H 0.077 -1.190 -2.492
H -0.162 0.485 -3.032
H -1.533 -0.431 -2.372
H -1.057 0.967 -0.552
H 1.442 1.391 -0.286
H 1.874 0.132 -1.454
H 2.212 -0.385 1.234
H 1.548 -1.629 0.168
H -0.971 0.599 2.601
H 0.177 1.539 1.657
H 0.759 0.449 2.935
H -0.970 -1.637 -0.162
H -2.628 0.097 1.001

Product (Å), at 0.2 kcal/mol:
C -0.465 0.092 -2.273
N -0.031 0.287 -0.905
C 1.398 0.056 -0.698
C 1.463 -0.624 0.689
N 0.123 -0.495 1.266
C -0.023 0.768 1.983
C -0.713 -0.568 0.062
N -2.083 -0.169 0.177
H -0.224 -0.916 -2.644
H 0.023 0.819 -2.919
H -1.541 0.235 -2.332
H -2.143 0.803 0.450
H 1.943 1.000 -0.739
H 1.813 -0.605 -1.467
H 2.209 -0.189 1.350
H 1.691 -1.683 0.571
H -1.021 0.834 2.411
H 0.151 1.651 1.356
H 0.688 0.776 2.806
H -0.700 -1.623 -0.256
H -2.564 -0.736 0.861

Bond lengths, start to saddle to product (Å; atoms in order): N2–H12 1.01, 1.21, 2.56; N2–C7 3.21, 1.56, 1.46; N8–H12 3.19, 1.43, 1.01


CO[C@@H](F)S[C@](C)([SiH3])S → CC([SiH3])=S.COC(F)S

Reactant (Å):
C -2.664 -0.041 -1.227
O -2.098 -0.651 -0.076
C -1.773 0.248 0.906
F -1.653 -0.481 2.051
S -0.270 1.230 0.607
C 0.972 0.026 0.051
C 0.941 -1.298 0.823
Si 2.644 0.870 0.327
S 0.857 -0.401 -1.728
H -2.935 -0.849 -1.896
H -1.940 0.611 -1.716
H -3.556 0.529 -0.958
H -2.560 0.995 1.058
H 0.032 -1.857 0.608
H 1.800 -1.905 0.535
H 0.979 -1.107 1.894
H 2.682 2.125 -0.448
H 3.690 -0.054 -0.143
H 2.828 1.158 1.762
H 1.132 0.820 -2.205

Transition state (Å), 46.3 kcal/mol above it:
C -2.484 -0.365 -1.486
O -2.011 -0.675 -0.171
C -1.840 0.385 0.631
F -1.901 -0.040 1.912
S -0.180 1.273 0.526
C 1.117 -0.021 0.109
C 0.930 -1.307 0.904
Si 2.754 0.861 0.448
S 1.015 -0.134 -1.697
H -2.772 -1.313 -1.924
H -1.680 0.075 -2.075
H -3.351 0.295 -1.424
H -2.573 1.182 0.471
H 0.011 -1.813 0.618
H 1.765 -1.962 0.656
H 0.934 -1.131 1.981
H 2.707 2.195 -0.176
H 3.827 0.020 -0.103
H 2.966 1.034 1.909
H -0.127 1.411 -0.884

Product (Å), at 16.6 kcal/mol:
C -2.153 0.127 -1.286
O -1.910 -0.234 0.065
C -1.977 0.825 0.930
F -2.040 0.292 2.175
S -0.494 1.904 0.950
C 1.496 -0.930 -0.405
C 0.927 -1.844 0.633
Si 2.744 0.392 0.101
S 1.150 -1.066 -1.990
H -2.193 -0.799 -1.847
H -1.343 0.744 -1.678
H -3.104 0.659 -1.378
H -2.867 1.434 0.754
H 0.270 -2.589 0.192
H 1.740 -2.339 1.171
H 0.371 -1.260 1.368
H 2.521 1.620 -0.679
H 4.088 -0.148 -0.186
H 2.651 0.674 1.547
H -0.774 2.506 -0.211

Changing bonds at start, saddle and product (Å; atoms numbered as listed): S5–C6 1.82, 1.88, 3.72; S9–H20 1.34, 2.08, 4.43; S5–H20 3.17, 1.42, 1.34